Lowest calculated barriers found (gas phase, no zero-point energy; products apart; closed-shell steps only; machine-learned potential, ±3 kJ/mol)

From CBC1(O)CNCC1=O

| product | reaction energy (kJ/mol) | barrier (kJ/mol) | kind |
|---|---|---|---|
| C/B=C/CNCC(=O)O | +33 | 233 |  |
| CNCC(=O)[BH-](C)C#[O+] | -20 | 304 |  |

---

From N#CC1N[BH-]2OC3=[NH+]CC[BH-]3[O+]21

| product | reaction energy (kJ/mol) | barrier (kJ/mol) | kind |
|---|---|---|---|
| N=C1OC2=NCC[BH-]2[O+]2BNC12 | +98 | 294 |  |

---

From C=C(C)OCSC(C)N

| product | reaction energy (kJ/mol) | barrier (kJ/mol) | kind |
|---|---|---|---|
| C=C(C)OCS.CC=N | +85 | 177 |  |
| C=C(C)OCS.C=CN | +97 | 223 |  |
| C=CSCOC(=C)C.N | +99 | 308 | loss of ammonia |
| C#CC.CC(N)SCO | +128 | 349 |  |
| C=C=C.CC(N)SCO | +133 | 370 |  |